Computed reactions, easiest found (electronic energies, gas phase; products apart; closed-shell steps only)

product, reaction energy, barrier (kcal/mol)

CC(=O)C[C@@H]1C[C@H]1CC(C)=O
CC1=C[C@@H]2C[C@H]2C[C@](C)(O)O1	26 ± 1	61 ± 1
CC(=O)C[C@@H]1C[C@H]1/C=C(/C)O	9 ± 1	73 ± 1  ([1,3] hydrogen shift)
CC(=O)/C=C1\C[C@H]1C[C@H](C)O	23 ± 1	75 ± 1
CC(=O)/C=C\C(C)CC(C)=O	-8 ± 1	81 ± 2
C=C=O.CC(=O)C[C@@H]1C[C@H]1C	28 ± 1	89 ± 1  (loss of ketene)


COC#CC(N)CS
C=S.COC=C=CN	17 ± 1	41 ± 1
COC1C=C(N)CS1	-45 ± 1	45 ± 1
COC1=[C-]C(CS)[NH2+]1	46 ± 1	51 ± 1  (ring closure (ring of 4))
CO[C@@H]1SC[C@H]2[NH2+][C-]12	17 ± 1	52 ± 1
COC1=CC(N)CS1	-41 ± 1	52 ± 1
C=S.COC#CCN	30 ± 1	76 ± 1
C#COC.N=CCS	22 ± 1	78 ± 1
C#COC.N/C=C\S	20 ± 1	79 ± 1


B[Si@@H]1CC=C[C@]1(C)F
CC1(BF)C=CC[SiH2]1	-64 ± 1	4 ± 1


CCC/C=C(\C)OC#N
CC#CCCC.N=C=O	3 ± 1	43 ± 1  (loss of isocyanic acid)
C=C=CCCC.N=C=O	7 ± 1	46 ± 1  (loss of isocyanic acid)
CCC/C=C(\C)N=C=O	-27 ± 1	61 ± 1  ([1,3] shift of a group)
C=C.C=CC(C)OC#N	28 ± 1	64 ± 1  (loss of ethylene)
CCCc1[nH+][c-]oc1C	-1 ± 1	71 ± 1
CC/C=C\C(C)=O.[C-]#[NH+]	15 ± 1	77 ± 1